Computed reactant, transition state and product (gas phase, electronic energies; machine-learned potential, ±0.6 kcal/mol)

CC1(C(O)Cl)CCC1 → CC1(C=O)CCC1.Cl (loss of hydrogen chloride)

Start (Å)
C 0.91 -0.81 -1.34
C 0.22 -0.16 -0.15
C 0.45 -1.03 1.07
O -0.10 -2.28 0.84
Cl -0.29 -0.32 2.58
C 0.56 1.34 0.08
C -0.94 1.69 0.04
C -1.27 0.23 -0.38
H 0.78 -0.18 -2.22
H 0.50 -1.79 -1.54
H 1.99 -0.91 -1.16
H 1.51 -1.08 1.31
H 0.04 -2.83 1.61
H 1.13 1.74 -0.76
H 1.08 1.57 1.00
H -1.23 2.46 -0.67
H -1.34 1.94 1.02
H -1.55 0.14 -1.43
H -1.99 -0.30 0.23

Saddle point (Å), 31.0 kcal/mol above the start
C 1.09 -0.87 -1.44
C 0.23 -0.23 -0.35
C 0.42 -1.01 0.88
O -0.47 -1.84 1.26
Cl 0.21 -0.28 3.39
C 0.49 1.28 -0.04
C -1.04 1.47 0.04
C -1.24 0.12 -0.67
H 1.02 -0.26 -2.34
H 0.74 -1.87 -1.68
H 2.14 -0.92 -1.14
H 1.36 -0.98 1.40
H -0.30 -1.91 2.26
H 0.93 1.75 -0.91
H 1.07 1.50 0.85
H -1.45 2.35 -0.45
H -1.38 1.44 1.08
H -1.38 0.23 -1.74
H -2.00 -0.55 -0.27

Product (Å), 3.8 kcal/mol from the start
C 1.17 -0.87 -1.34
C 0.20 -0.16 -0.42
C 0.28 -0.74 0.95
O -0.67 -1.06 1.64
Cl 0.79 -1.95 4.21
C 0.35 1.39 -0.28
C -1.19 1.50 -0.31
C -1.25 0.07 -0.89
H 1.18 -0.39 -2.32
H 0.89 -1.92 -1.48
H 2.19 -0.84 -0.95
H 1.31 -0.85 1.36
H 0.01 -1.62 3.22
H 0.82 1.80 -1.18
H 0.88 1.76 0.60
H -1.61 2.30 -0.91
H -1.61 1.54 0.69
H -1.30 0.07 -1.98
H -2.00 -0.60 -0.48

Bond lengths, start to saddle to product (Å; atoms in order): C3–Cl5 1.82, 2.62, 3.51; O4–H13 0.96, 1.01, 1.81; Cl5–H13 2.71, 2.06, 1.30